Calculated reactions, lowest barriers found (electronic energies, gas phase; machine-learned potential)

reaction, reaction energy, barrier (kJ/mol)
COC(=O)\C=C/C=C\C=C/C1CO1 >> COC1=CC=C[C@@H](/C=C\[C@H]2CO2)O1  77 ± 2  152 ± 2
COC(=O)\C=C/C=C\C=C/C1CO1 >> CO[C@@]12C=C[C@@H](C=C[C@H]1[C@H]1CO1)O2  41 ± 2  296 ± 2
COC(=O)\C=C/C=C\C=C/C1CO1 >> COC(=O)/C=C\[C@@H]1C[C@@H]1/C=C1\CO1  72 ± 2  298 ± 9
C=C/C=C/C=C/OC(F)(F)F >> C=C[C@@H]1C=C[C@H]1OC(F)(F)F  59 ± 3  163 ± 3
C=C/C=C/C=C/OC(F)(F)F >> FC(F)(F)O/C=C/C1C=CC1  68 ± 3  187 ± 3